Computed reactions and their energies (gas phase, no zero-point energy; products apart; closed-shell steps only; machine-learned potential, ±0.8 kcal/mol)

reactant: COCC(=S)OCC(C)(C)C
product: CO/C=C(/S)OCC(C)(C)C
reaction energy: 14.0 kcal/mol

reactant: COCC(=S)OCC(C)(C)C
product: COC1(OCC(C)(C)C)CS1
reaction energy: 6.9 kcal/mol

reactant: COCC(=S)OCC(C)(C)C
product: CC(C)(C)C.S=C1COCO1
reaction energy: 1.6 kcal/mol

reactant: COCC(=S)OCC(C)(C)C
product: COCC(=S)CC(C)(C)CO
reaction energy: 7.3 kcal/mol

reactant: COCC(=S)OCC(C)(C)C
product: C.CC(C)(C)COC(=S)C=O
reaction energy: -0.6 kcal/mol

reactant: CS(=O)(=O)COC(=S)CCF
product: C=S1(=O)COC(S)(CCF)O1
reaction energy: 47.3 kcal/mol

reactant: CS(=O)(=O)COC(=S)CCF
product: C=CC(=S)OCS(C)(=O)=O.F
reaction energy: 13.4 kcal/mol

reactant: CS(=O)(=O)COC(=S)CCF
product: CS(=O)(O)=COC(=S)CCF
reaction energy: 49.6 kcal/mol

reactant: CS(=O)(=O)COC(=S)CCF
product: C=S(=O)(O)COC(=S)CCF
reaction energy: 46.8 kcal/mol